Lowest calculated barriers found (gas phase, no zero-point energy; reactants and products apart; closed-shell steps only)

# C=CC(CC)(N=C)OCCO
* C=C/C(CC)=N\C.O=CCO, ΔE 0.6 ± 0.8 kcal/mol; barrier 41.4 ± 0.8 kcal/mol
* C=N/C(=C/C)CC.O=CCO, ΔE 1.1 ± 0.8 kcal/mol; barrier 43.1 ± 0.8 kcal/mol
* C#N.C/C=C(\CC)OCCO, ΔE -3.8 ± 0.8 kcal/mol; barrier 43.8 ± 0.8 kcal/mol
* C=C.C=N/C(=C\C)OCCO, ΔE 19.6 ± 0.8 kcal/mol; barrier 62.5 ± 0.8 kcal/mol
* C=CC(CC)(N=C)OC.C=O, ΔE 20.7 ± 0.8 kcal/mol; barrier 104.0 ± 0.8 kcal/mol

* * *

# NOCCSN.S=C1SCS1
* NSCCONSCSC=S, ΔE -1.1 ± 0.8 kcal/mol; barrier 65.0 ± 2.2 kcal/mol
* NOCCSNSCSC=S, ΔE 3.9 ± 0.8 kcal/mol; barrier 69.2 ± 2.1 kcal/mol

* * *

# CNC/N=C(\OC)SC
* C=N.C=NC(OC)SC, ΔE 30.0 ± 0.6 kcal/mol; barrier 61.4 ± 0.6 kcal/mol
* C=NC.COC(=N)SC, ΔE 12.9 ± 0.6 kcal/mol; barrier 61.6 ± 0.7 kcal/mol
* CNCN(C)C(=S)OC, ΔE -10.9 ± 0.6 kcal/mol; barrier 63.2 ± 0.6 kcal/mol
* C.CN/C=N/C(=O)SC, ΔE -24.1 ± 0.6 kcal/mol; barrier 66.4 ± 0.7 kcal/mol
* CNCN([C]SC)OC, ΔE 63.2 ± 0.6 kcal/mol; barrier 89.8 ± 0.7 kcal/mol

* * *

# C1=NSCCN1.ClC(Cl)=C1CS1
* ClC(Cl)C1(N2C=NCCS2)CS1, ΔE -23.1 ± 0.9 kcal/mol; barrier 44.1 ± 0.8 kcal/mol
* ClC(Cl)C1(N2C=NSCC2)CS1, ΔE -30.2 ± 0.8 kcal/mol; barrier 55.5 ± 0.9 kcal/mol